Reactions found by calculation (electronic energies, gas phase; reactants and products apart; closed-shell steps only; from a machine-learned potential)

CC1CCPC1.C[N:1]([OH:2])[C:3]1=CNO1 → C1=[CH:3]ON1.CC1CCPC1.C[N:1]=[O:2] (fragmentation): broken N1-C3, O2-H4; formed C3-H4; Ea = 321 ± 4 kJ/mol, reaction energy 104 ± 4 kJ/mol

---

C=C=[C:1]=C(C)[SH:2].F[C:3]1=[CH:4]OCS1 → C=C=[C:1](C(C)=[S:2])[C@@H:4]1OCS[C@H:3]1F (addition): broken S2-H5; formed C1-C4, H5-C3; Ea = 92 ± 4 kJ/mol, reaction energy -193 ± 4 kJ/mol

C[C:2](S)=C=C=[CH2:1].F[C:3]1=[CH:4]OCS1 → C[C@@:2]1(S)C#C[CH2:1][C@:3]2(F)SCO[C@H:4]12 ([4+2] cycloaddition): formed C1-C3, C2-C4; Ea = 122 ± 4 kJ/mol, reaction energy -79 ± 4 kJ/mol

---

F[C:1]#C[CH2:2][N:3]1C=[CH:4]C1 → F[C:1](=C=[CH2:2])[CH:4]1C=[N:3]C1 ([3,3] sigmatropic shift): broken C2-N3; formed C1-C4; Ea = 90 ± 2 kJ/mol, reaction energy -120 ± 2 kJ/mol

FC#CC[N:1]1C=C[CH2:2]1 → FC#CC/[N:1]=C/C=[CH2:2] (ring opening): broken N1-C2; Ea = 119 ± 2 kJ/mol, reaction energy -85 ± 2 kJ/mol

---

C[C:1](/N=C/O)([NH2:2])[Cl:3] → C[C:1](/N=C/O)=[NH:2].[ClH:3] (loss of hydrogen chloride): broken C1-Cl3, N2-H4; formed Cl3-H4; Ea = 62 ± 2 kJ/mol, reaction energy 50 ± 2 kJ/mol

CC(N)(Cl)/[N:1]=C/[OH:2] → CC(N)(Cl)[NH:1]C=[O:2] ([1,3] hydrogen shift): broken O2-H3; formed N1-H3; Ea = 156 ± 2 kJ/mol, reaction energy -41 ± 2 kJ/mol

---

CSC(=[CH2:3])[NH2:4].O1[C@@H]2S[C@@H]2[C:2]1=[CH2:1] → CSC([CH2:3][C@@:2]1([CH3:1])O[C@@H]2S[C@@H]21)=[NH:4] (addition): broken N4-H5; formed C1-H5, C2-C3; Ea = 139 ± 3 kJ/mol, reaction energy -149 ± 3 kJ/mol

C=C1O[C@@H]2S[C@H:1]12.CS[C:3](N)=[CH2:2] → C=C1O[C@@H]2S[C@:1]12[CH2:2][C@@H:3](N)SC (addition): broken C1-H4; formed C1-C2, H4-C3; Ea = 379 ± 3 kJ/mol, reaction energy -100 ± 3 kJ/mol

---

C1=C2C[C:1](=[N:2][O:3]2)[SiH2:4]1 → C(C(C[C:1]#[N:2])=[O:3])=[SiH2:4] (rearrangement): broken C1-Si4, N2-O3; Ea = 5 ± 2 kJ/mol, reaction energy -462 ± 2 kJ/mol

---

C[C@](N)([C@@H](C[NH2:3])OCF)[N:2]=[CH2:1] → C[C@]1(N)[C@H](OCF)C[NH:3][CH2:1][NH:2]1 (rearrangement): broken N3-H4; formed C1-N3, N2-H4; Ea = 231 ± 3 kJ/mol, reaction energy -58 ± 3 kJ/mol

C[C@@:2](N)(N=[CH2:1])[C@H:3](OCF)[CH2:4]N → C/[C:2](N)=N/[CH3:1].N/[CH:4]=[CH:3]\OCF (fragmentation): broken C2-C3, C4-H5; formed C1-H5; Ea = 247 ± 3 kJ/mol, reaction energy 43 ± 3 kJ/mol

C=N[C@@](C)(N)[C@@H:1]([CH2:2]N)[O:3]CF → C=NC(C)(N)/[CH:1]=[CH:2]/N.FC[OH:3] (fragmentation): broken C1-O3, C2-H4; formed O3-H4; Ea = 311 ± 3 kJ/mol, reaction energy 70 ± 3 kJ/mol

---

C[C@H:2]1[C@@H](OBr)[O:3]1.O=C1CC[PH:1]C1 → C[CH2:2]C(OBr)[O:3][P:1]1CCC(=O)C1 (two become one): broken P1-H4, C2-O3; formed P1-O3, H4-C2; Ea = 217 ± 4 kJ/mol, reaction energy -211 ± 4 kJ/mol

---

C[C@@]12CN[O:1][C@@H:2]1[NH:3]C2 → CC1(CN[OH:1])C[N:3]=[CH:2]1 (rearrangement): broken O1-C2, N3-H4; formed O1-H4; Ea = 270 ± 2 kJ/mol, reaction energy 62 ± 2 kJ/mol

C[C@@:1]12CNO[C@@H:2]1[NH:3][CH2:4]2 → C[C:1](CNO[CH:2]=[NH:3])=[CH2:4] (rearrangement): broken C1-C2, N3-C4; Ea = 300 ± 9 kJ/mol, reaction energy 8 ± 2 kJ/mol

---

C[C:1](C)([CH2:2]S)[CH2:3][Br:4] → C[C:1](C)([CH2:3][CH2:2]S)[Br:4] (rearrangement): broken C1-C2, C3-Br4; formed C1-Br4, C2-C3; Ea = 264 ± 2 kJ/mol, reaction energy -7 ± 2 kJ/mol

C[C:1](C)(CBr)[CH2:2][SH:3] → C[CH:1](C)CBr.[CH2:2]=[S:3] (fragmentation): broken C1-C2, S3-H4; formed C1-H4; Ea = 335 ± 2 kJ/mol, reaction energy 116 ± 2 kJ/mol

CC(C)(CBr)[CH2:1][SH:2] → CC(C)(CBr)[CH:1]=[S:2].[H:3][H:4] (loss of hydrogen): broken C1-H3, S2-H4; formed H3-H4; Ea = 351 ± 2 kJ/mol, reaction energy 148 ± 2 kJ/mol

C[C:2](CBr)([CH3:1])[CH2:3][SH:4] → C[C:2](CBr)([CH2:3][CH3:1])[SH:4] (rearrangement): broken C1-C2, C3-S4; formed C1-C3, C2-S4; Ea = 377 ± 2 kJ/mol, reaction energy -4 ± 2 kJ/mol

C[C:1](C)([CH2:2]S)[CH2:3]Br → Br[CH3:3].C[C:1](C)=[CH:2]S (loss of bromomethane): broken C1-C3, C2-H4; formed C3-H4; Ea = 388 ± 9 kJ/mol, reaction energy 94 ± 2 kJ/mol

---

C=C[CH:1]1[CH2:2][O:3][CH2:4]1 → C=C[CH:1]=[CH2:4].[CH2:2]=[O:3] (retro-[2+2] cycloaddition): broken C1-C2, O3-C4; Ea = 267 ± 1 kJ/mol, reaction energy 22 ± 1 kJ/mol

C=C[CH:1]1C[O:3][CH2:2]1 → C=C[C:1](C[OH:3])=[CH2:2] (rearrangement): broken C1-H4, C2-O3; formed O3-H4; Ea = 371 ± 1 kJ/mol, reaction energy -60 ± 1 kJ/mol

---

CC(C)[C@H]1CC[C@H](S(=O)([CH3:1])=[O:2])C1 → CC(C)C1CCC(S(=O)(=[CH2:1])[OH:2])C1 ([1,3] hydrogen shift): broken C1-H3; formed O2-H3; Ea = 262 ± 4 kJ/mol, reaction energy 193 ± 4 kJ/mol